Loss of hydrogen sulfide, calculated (gas phase, electronic energies; products apart; closed-shell steps only; machine-learned potential)

barrier, reaction energy in kcal/mol
C[C@H](O)O[C@H](O)S | CC(O)OC=O.S | 34.3 ± 0.5 | -5.2 ± 0.5
CN(C)C/C(N)=C\CS | C=C/C(N)=C/N(C)C.S | 39.9 ± 0.6 | 16.3 ± 0.6
CC[C@]1(S)C=C[C@H](S)C1 | CCC1=CC=C(S)C1.S | 44.3 ± 0.6 | 14.4 ± 0.6
CC(C)C(CN)NCS | C=NC(CN)C(C)C.S | 45.0 ± 0.6 | 17.5 ± 0.6
CC1(C)CCCOC1(C)S | C=C1OCCCC1(C)C.S | 49.2 ± 0.7 | 21.2 ± 0.7
C=C=C(CC)SS | C#CC(=S)CC.S | 56.0 ± 0.5 | 23.4 ± 0.5
CC[C@]1(S)C=C[C@H](S)C1 | CCC1=CC(S)C=C1.S | 57.0 ± 2.1 | 16.3 ± 0.6
C/C(=N\SS)OCN | C=C(N=S)OCN.S | 58.5 ± 0.6 | 52.3 ± 2.1
C/C(=C(\N)CS)C1CC1 | C=C(N)C(=C)C1CC1.S | 64.8 ± 0.8 | 18.7 ± 0.6
C=C(CC)C(C)(S)CC | C=C(CC)C(=C)CC.S | 65.2 ± 0.7 | 17.6 ± 0.6
C[C@H]1CS[C@H](C)[C@@](C)(S)C1 | CC1=C(C)SCC(C)C1.S | 67.2 ± 0.7 | 18.3 ± 0.7
SC1C=CC1 | C1=CC=C1.S | 73.6 ± 0.3 | 57.3 ± 0.3